C#CC1=CC(=O)NC1=O with 10 partners: lowest calculated barriers found (gas phase, no zero-point energy; relative to separate molecules; ±0.8 kcal/mol)

- phosphaethene → O=C1NC(=O)C2CPC=C=C12 (barrier 12 kcal/mol, reaction energy -33 kcal/mol)
- silane → C=C=C1C(=O)NC(=O)C1[SiH3] (barrier 39 kcal/mol, reaction energy -35 kcal/mol)
- hydrogen bromide → C=C=C1C(=O)NC(=O)C1Br (barrier 30 kcal/mol, reaction energy -18 kcal/mol)
- hydrogen chloride → C#CC1=CC(=O)NC1(O)Cl (barrier 23 kcal/mol, reaction energy +3 kcal/mol)
- hydroxylamine → C#CC1=CC(=O)NC1(O)ON (barrier 38 kcal/mol, reaction energy -2 kcal/mol)
- formonitrile oxide → C#C[C@@]12C=NO[C@@H]1C(=O)NC2=O (barrier 12 kcal/mol, reaction energy -37 kcal/mol)
- furan → C#C[C@@]12C(=O)NC(=O)[C@@H]1[C@H]1C=C[C@@H]2O1 (barrier 14 kcal/mol, reaction energy -14 kcal/mol)
- ozone → O=C1C=C(C2=COOO2)C(=O)N1 (barrier 9 kcal/mol, reaction energy -66 kcal/mol)
- 1,3-butadiene → O=C1C=C(C2=CCC=CC2)C(=O)N1 (barrier 19 kcal/mol, reaction energy -64 kcal/mol)
- hydrazoic acid → O=C1C=C(c2c[nH]nn2)C(=O)N1 (barrier 19 kcal/mol, reaction energy -70 kcal/mol)